Calculated start, saddle point and product (electronic energies, gas phase; ±0.8 kcal/mol)

CCC[C@@]1(F)C(CC)=C[C@H]1F → CCC/C(F)=C(\C=C\F)CC (ring opening)

Start (Å)
C -2.79 -0.55 -1.82
C -2.09 -0.80 -0.50
C -0.69 -0.19 -0.48
C 0.00 -0.33 0.85
F 0.03 -1.68 1.20
C 1.34 0.36 1.07
C 2.70 0.07 0.55
C 2.80 0.16 -0.97
C 0.83 1.23 1.97
C -0.52 0.59 2.00
F -1.59 1.41 1.68
H -3.77 -1.03 -1.86
H -2.20 -0.92 -2.66
H -2.94 0.52 -1.98
H -2.00 -1.88 -0.33
H -2.67 -0.39 0.32
H -0.75 0.87 -0.72
H -0.08 -0.66 -1.25
H 3.40 0.76 1.01
H 2.98 -0.94 0.87
H 2.17 -0.59 -1.46
H 2.48 1.14 -1.33
H 3.82 0.00 -1.29
H 1.25 2.05 2.52
H -0.78 0.03 2.90

Saddle point (Å), 30.4 kcal/mol above the start
C 2.96 -0.61 1.94
C 2.22 0.21 0.89
C 0.83 -0.35 0.62
C 0.11 0.31 -0.52
F 0.80 0.08 -1.68
C -1.29 0.48 -0.67
C -2.13 -0.15 -1.73
C -2.18 -1.67 -1.60
C -1.62 1.42 0.29
C -0.43 2.13 0.50
F -0.14 2.63 1.72
H 3.94 -0.19 2.14
H 3.10 -1.64 1.60
H 2.41 -0.64 2.87
H 2.79 0.23 -0.04
H 2.12 1.24 1.23
H 0.21 -0.28 1.51
H 0.92 -1.42 0.36
H -3.13 0.27 -1.68
H -1.72 0.12 -2.71
H -2.61 -1.97 -0.65
H -1.17 -2.09 -1.66
H -2.77 -2.12 -2.40
H -2.55 1.57 0.82
H 0.07 2.70 -0.28

Product (Å), -1.6 kcal/mol from the start
C 3.44 -0.05 1.51
C 2.44 0.23 0.40
C 1.17 -0.61 0.56
C 0.18 -0.39 -0.52
F 0.62 -0.91 -1.70
C -1.03 0.17 -0.51
C -1.92 0.13 -1.73
C -2.80 -1.12 -1.75
C -1.62 0.76 0.70
C -0.99 1.63 1.47
F -1.57 2.14 2.57
H 4.35 0.54 1.38
H 3.73 -1.10 1.52
H 3.02 0.19 2.48
H 2.89 0.01 -0.58
H 2.18 1.29 0.39
H 0.70 -0.40 1.52
H 1.45 -1.67 0.55
H -2.54 1.03 -1.74
H -1.31 0.16 -2.63
H -3.41 -1.19 -0.86
H -2.17 -2.01 -1.80
H -3.46 -1.11 -2.62
H -2.64 0.50 0.95
H 0.01 2.02 1.31

Bond lengths, start to saddle to product (Å; atoms in order): C4–C10 1.56, 2.15, 3.08